Calculated reactions, lowest barriers found (gas phase, electronic energies; products apart; closed-shell steps only; from a machine-learned potential, ±0.5 kcal/mol)

From CC(C)C(O)/C=C\Cl

| product | barrier (kcal/mol) | reaction energy (kcal/mol) | kind |
|---|---|---|---|
| C=CC.O/C=C\CCl | 60.6 | +22.7 | loss of propene |
| C=CCl.CC(C)C=O | 87.9 | +15.3 |  |
| CCC.O=C/C=C\Cl | 93.9 | +14.7 |  |

From NN1CC[SiH]1S

| product | barrier (kcal/mol) | reaction energy (kcal/mol) | kind |
|---|---|---|---|
| CCN1[NH2+][SiH]1[S-] | 47.3 | -3.0 |  |
| CCN(N)[SiH]=S | 47.9 | -7.0 |  |
| N[SiH](S)N1CC1 | 62.4 | -31.2 |  |
| [CH2-][SiH](S)N1C[NH2+]1 | 84.6 | +71.4 | [1,4] shift of a group |